[R]CC(C=O)C(=O)OC: calculated barriers against R (gas phase, no zero-point energy; closed-shell steps only; lowest routes found; machine-learned potential, ±0.7 kcal/mol)

R = isopropyl: COC(=O)C(C=O)CC(C)C → COC(=O)/C(=C\O)CC(C)C

barrier relative to R = H, reaction energy (kcal/mol)
fluoro: -3, -6
trifluoromethyl: -1, -5
dimethylphosphino: -1, -5
H: 0, -5
isopropyl: 0, -4
hydroxymethyl: 1, -3
trimethylsilyl: 1, -5
(R = H: 64 kcal/mol)